Loss of hydrogen chloride, calculated (gas phase, electronic energies; products apart; closed-shell steps only; ±0.02 eV)

reaction energy, barrier in eV
- C=CC(Cl)(CO)CCO → C=C=C(CO)CCO.Cl: +1.21, 2.44
- C=C(C)C(NCCl)C(=O)O → C=NC(C(=C)C)C(=O)O.Cl: +0.96, 1.47
- C#CNC(Cl)C(=O)O → C#C/N=C/C(=O)O.Cl: +0.68, 1.74
- CC(=S)S[C@H](CP)[C@](C)(O)Cl → CC(=S)S/C(CP)=C(/C)O.Cl: +0.59, 1.66
- C#C[C@](C)(Cl)[C@@H](C)O → C#CC(=C)C(C)O.Cl: +0.75, 2.44
- C/C=C(\Cl)CCO → CC=C=CCO.Cl: +1.41, 2.93
- NC(Cl)C(=O)O → Cl.N=CC(=O)O: +0.74, 1.40
- CC1=C(C(C)Cl)CC1 → C=C1CC/C1=C/C.Cl: +0.87, 1.94
- CC(NCl)C(=O)O → CC(=N)C(=O)O.Cl: -0.58, 2.50
- NOC1=CCC(Cl)C1 → Cl.NOC1=CC=CC1: +0.70, 2.46
- C[C@H]1C[C@H]1[C@@H](Cl)C=S → C[C@H]1C[C@H]1C=C=S.Cl: +0.77, 2.61
- C#CC(C)(Cl)CCl → C#CC(=C)CCl.Cl: +0.69, 2.44
- N[C@H]1[C@H](O)CC[C@]1(Cl)CCl → Cl.N[C@@H]1/C(=C/Cl)CC[C@H]1O: +0.91, 2.08
- O=C(O)C(Cl)NO → Cl.O=C(O)/C=N\O: +0.41, 1.33
- CC(O)(Cl)PCN → C/C(O)=P/CN.Cl: +0.49, 1.75